Calculated reactions, lowest barriers found (electronic energies, gas phase; reactants and products apart; ±0.7 kcal/mol)

reaction, reaction energy, barrier (kcal/mol)
CC[C@@]1(C)N[C@H]1NS >> CCC(C)(N)/C=N/S  -14.5  52.0
CC[C@@]1(C)N[C@H]1NS >> CCC(C)/N=C/NS  -14.9  67.8
CC[C@@]1(C)N[C@H]1NS >> C=[NH+][S-].CCC(C)=N  11.5  69.7
CSC=C=O.O=C(Br)PNO >> CSCC(=O)O/C(Br)=P/NO  -9.9  27.0
CSC=C=O.O=C(Br)PNO >> CS/C=C(\O)ONPC(=O)Br  -15.5  37.5
CSC=C=O.O=C(Br)PNO >> CSC#COC(O)(Br)PNO  31.4  48.2